Loss of methanethiol, calculated (gas phase, electronic energies; products apart; closed-shell steps only)

barrier, reaction energy in kcal/mol
CS[C@@]1([C@@H](C)BO)C=C1O | CC(BO)C1=CC1=O.CS | 18.5 ± 0.7 | 3.2 ± 0.7
C=NC(O)(PCC)SC | C=NC(=O)PCC.CS | 43.4 ± 0.6 | 7.0 ± 0.7
C=N[C@@H](C)[C@](C)(N)SC | C=NC(C)C(C)=N.CS | 48.2 ± 0.6 | 17.3 ± 0.6
CSC1(CN)CCOC1 | CS.NCC1=CCOC1 | 66.7 ± 0.7 | 23.7 ± 0.7
CSC1(CN)CCOC1 | CS.N/C=C1\CCOC1 | 70.9 ± 2.1 | 19.8 ± 0.6
CS/C(=C\C(C)=C(/O)S)CN | C/C(C=C=CN)=C(/O)S.CS | 75.6 ± 0.8 | 29.4 ± 0.8
COC(C)(S)C[SiH](C)C | CC(=O)C[SiH](C)C.CS | 77.0 ± 0.6 | -3.1 ± 0.6
C=C(CC)/C(CF)=C(\O)CS | C=C(CC)C(=C=O)CF.CS | 93.1 ± 0.8 | 17.5 ± 0.8